Addition, calculated (gas phase, electronic energies; relative to separate molecules; closed-shell steps only; from a machine-learned potential)

reaction energy, barrier in kcal/mol
C=CN(C)C.OB(O)CBr → CC(OB(O)CBr)N(C)C: -13.9 ± 0.7, 21.4 ± 0.7
C=CC(=C)C.OCBr → C=CC(C)(C)OCBr: -13.3 ± 0.6, 40.0 ± 0.6
BrCc1ccco1.S → S[C@@H]1C=CO[C@H]1CBr: -2.8 ± 0.6, 46.4 ± 0.6
C#[N+][O-].CCCBr → O/N=C\CCCBr: -33.4 ± 0.5, 46.5 ± 0.5
C=NC/C=C/N.ON1SN2CC12 → C=NC[C@@H](CN)ON1SN2C[C@H]21: -15.2 ± 0.8, 55.2 ± 0.9
C=COC.NCCBr → COC(C)NCCBr: -18.9 ± 0.6, 55.7 ± 0.6
BrCc1ccncc1.C#N → N#CC1(CBr)C=CNC=C1: 2.2 ± 0.7, 63.0 ± 0.8
C=CO.FCBr → C[C@@H](O)[C@@H](F)Br: -28.0 ± 0.4, 77.2 ± 0.4
C=CN(C)C.ClCBr → CN(C)CCC(Cl)Br: -23.1 ± 0.6, 80.6 ± 0.7
C=CC(O)SP.FC1CPCS1 → O[C@@H](CC[C@@]1(F)CPCS1)SP: -29.5 ± 0.8, 86.6 ± 0.9